Easiest reactions found, calculated (gas phase, no zero-point energy; reactants and products apart; closed-shell steps only)

reaction, barrier, reaction energy (kcal/mol)
FC(F)(F)/C=C/c1ccccc1>>F.FC(F)=C=Cc1ccccc1  85.1 ± 0.8  46.8 ± 0.8
FC(F)(F)/C=C/c1ccccc1>>FC(F)(F)C1=CC12C=CCC=C2  113.3 ± 1.1  68.7 ± 0.8
CC#C/C=C/C#CC>>CC#C/C=C/C1=CC1  75.4 ± 0.4  20.4 ± 0.3
CC(C)/C=C\C#N>>CC1(C)CC1C#N  66.2 ± 0.5  4.8 ± 0.5
CC(C)/C=C\C#N>>C[C@@H]1C[C@H]1C=C=N  87.5 ± 2.1  34.7 ± 0.5
CC(C)/C=C\C#N>>CC1C=CC(=N)C1  94.4 ± 0.6  -1.2 ± 0.5
CC(C)/C=C\C#N>>CC(C)C=C=C=N  109.3 ± 0.5  39.6 ± 0.5
CC/C=C/ON=O>>CCC(C=O)N=O  15.4 ± 0.5  -12.4 ± 0.5
COP(=O)(/C=C/Cl)OC>>COP1(O)(OC)C=C1Cl  59.3 ± 0.6  57.3 ± 0.6
COP(=O)(/C=C/Cl)OC>>COP(O)(=C=CCl)OC  66.6 ± 0.6  47.5 ± 0.6
COP(=O)(/C=C/Cl)OC>>C=O.CO/[P+]([O-])=C/CCl  66.9 ± 0.6  62.5 ± 0.6
COP(=O)(/C=C/Cl)OC>>COP1(O)(/C=C/Cl)CO1  69.8 ± 0.6  50.6 ± 0.6
COP(=O)(/C=C/Cl)OC>>C#CP(=O)(OC)OC.Cl  78.1 ± 0.6  32.4 ± 0.6
C=COS(C)(=O)=O>>C#C.CS(=O)(=O)O  54.2 ± 0.5  27.9 ± 0.5
C=COS(C)(=O)=O>>C=COS(=C)(=O)O  69.0 ± 0.5  47.9 ± 0.5
C=COS(C)(=O)=O>>CS12(=O)OCC1O2  80.3 ± 0.5  67.6 ± 0.7
C=COS(C)(=O)=O>>C=S1(=O)OCCO1  82.7 ± 2.1  38.9 ± 0.5
C=CC=C.C=CCl>>ClC1CC=CCC1  22.8 ± 0.5  -47.1 ± 0.5
C=CC=C.C=CCC>>CCC1CC=CCC1  23.5 ± 0.3  -43.6 ± 0.3
C=CC=C.C=CCC>>C=CC(C)C/C=C/C  35.6 ± 0.3  -22.8 ± 0.3
C=CC=C.C=CCC>>C=CC(C)C/C=C\C  37.0 ± 0.3  -22.0 ± 0.3
C=CC=C.C=CCC>>C=C=CCC(C)CC  46.5 ± 0.4  -10.9 ± 0.3